Loss of hydrogen: 12 computed examples (gas phase, no zero-point energy; products apart; closed-shell steps only; ±0.4 kcal/mol)

barrier, reaction energy in kcal/mol
CN/C=C(/C)S | C/N=C/C(C)=S.[H][H] | 60.0 | +27.9
CC(C)(C)CCS | CC(C)(C)CC=S.[H][H] | 85.7 | +33.8
C[BH2-][NH+]1CC1 | CB[NH+]1[CH-]C1.[H][H] | 86.7 | +60.1
C[BH2-][NH+]1CC1 | CBN1CC1.[H][H] | 44.3 | +6.4
SC1=CCSCC1 | S=C1C=CSCC1.[H][H] | 72.6 | +23.9
C[BH2-][O+](C)CS | C[BH-]1C[O+]1CS.[H][H] | 85.2 | +22.3
CNCC(C)C#CO | CNCC(C)=C=C=O.[H][H] | 77.8 | +15.2
C/C(Cl)=C(/N)O | C=C(Cl)C(=N)O.[H][H] | 84.3 | +26.0
C=C(CS)CCCl | C=C(C=S)CCCl.[H][H] | 87.1 | +29.2
NC1CC=CN1 | NC1C=CC=N1.[H][H] | 70.6 | +28.1
SC1=C(Br)NCC1 | S=C1CCN=C1Br.[H][H] | 82.4 | +24.4
ClC1N=CCO1 | Clc1ncco1.[H][H] | 61.1 | +19.9